Calculated reactions (electronic energies, gas phase; relative to the pair in contact; products in contact; closed-shell steps only; from a machine-learned potential)

reactant: O=C([CH:2]=[CH2:1])[CH2:3]C(F)F.[Cl-:4]
product: [O-]/C([CH:2]([CH3:1])[Cl:4])=[CH:3]\C(F)F
bonds: broken C3-H5; formed C1-H5, C2-Cl4
reaction energy: +58 ± 3 kJ/mol
barrier: 288 ± 3 kJ/mol

reactant: C=C[C:1](=O)[CH2:2][CH:3](F)F.[Cl-:4]
product: C=C[C:1]([O-])([CH2:2][Cl:4])[CH:3](F)F
bonds: broken C2-C3; formed C1-C3, C2-Cl4
reaction energy: +172 ± 3 kJ/mol
barrier: 377 ± 3 kJ/mol

reactant: C=CC[CH2:2]C(C=C)=[O:1].[CH2:3]=[NH2+:4]
product: C=CC/[CH:2]=C(/C=C)[O:1][CH2:3][NH3+:4]
bonds: broken C2-H5; formed O1-C3, H5-N4
reaction energy: +21 ± 3 kJ/mol
barrier: 104 ± 3 kJ/mol

reactant: C=CCCC(=O)[CH:2]=[CH2:1].C=[NH2+:3]
product: C=CCCC(=O)[CH:2]([CH3:1])[NH+:3]=C
bonds: broken N3-H4; formed C1-H4, C2-N3
reaction energy: -72 ± 3 kJ/mol
barrier: 215 ± 3 kJ/mol

reactant: CC(=O)/C=C/C(=[O:1])[CH3:2].O=[N+:4]=[O:3]
product: CC(=O)/C=C/C([O:1][N+:4](=O)[OH:3])=[CH2:2]
bonds: broken C2-H5; formed O1-N4, H5-O3
reaction energy: +103 ± 3 kJ/mol
barrier: 173 ± 3 kJ/mol

reactant: COC/[CH:1]=C/C(C)=O.N#[C-:2]
product: COC[CH:1](/C=C(/C)[O-])[C:2]#N
bonds: formed C1-C2
reaction energy: -63 ± 3 kJ/mol
barrier: 57 ± 3 kJ/mol

reactant: CO[CH2:1]/C=C/C(C)=O.N#[C-:2]
product: CO/[CH:1]=C\C=C(\C)[O-].N#[CH:2]
bonds: broken C1-H3; formed H3-C2
reaction energy: +3 ± 3 kJ/mol
barrier: 67 ± 3 kJ/mol

reactant: COC/C=[CH:1]/C(C)=O.N#[C-:2]
product: COC[CH-][CH:1](C(C)=O)[C:2]#N
bonds: formed C1-C2
reaction energy: +68 ± 3 kJ/mol
barrier: 119 ± 3 kJ/mol

reactant: CO[CH2:2]/[CH:1]=C/C(C)=O.N#[C-:3]
product: CC(=O)C=[CH-:1].CO[CH2:2][C:3]#N
bonds: broken C1-C2; formed C2-C3
reaction energy: +160 ± 3 kJ/mol
barrier: 290 ± 3 kJ/mol

reactant: CC(=O)/C=[CH:1]/[O:2]c1ccccc1.[Br-:3]
product: CC(=O)/C=[CH:1]/[Br:3].c1ccc([O-:2])cc1
bonds: broken C1-O2; formed C1-Br3
reaction energy: +142 ± 4 kJ/mol
barrier: 165 ± 4 kJ/mol

reactant: CC(=O)/C=C/[O:1][c:2]1ccccc1.[Br-:3]
product: CC(=O)/C=C/[O-:1].c1cc[c:2]([Br:3])cc1
bonds: broken O1-C2; formed C2-Br3
reaction energy: +63 ± 4 kJ/mol
barrier: 190 ± 4 kJ/mol

reactant: C=CC(=O)[CH2:1]F.[F-:2]
product: C=C/C([O-])=[CH:1]/F.[FH:2]
bonds: broken C1-H3; formed H3-F2
reaction energy: +3 ± 2 kJ/mol
barrier: 17 ± 2 kJ/mol

reactant: C=CC(=O)[CH2:1]F.[F-:2]
product: C=C/C([O-])=[CH:1]\F.[FH:2]
bonds: broken C1-H3; formed H3-F2
reaction energy: +12 ± 2 kJ/mol
barrier: 24 ± 2 kJ/mol

reactant: CC(=O)C=[CH2:1].O[O-:2]
product: CC(=O)C=[CH-:1].O[OH:2]
bonds: broken C1-H3; formed H3-O2
reaction energy: -2 ± 1 kJ/mol
barrier: 29 ± 1 kJ/mol

reactant: O=C(/C=C/CO)[CH3:1].[F-:2]
product: [FH:2].[O-]C(/C=C/CO)=[CH2:1]
bonds: broken C1-H3; formed H3-F2
reaction energy: +25 ± 2 kJ/mol
barrier: 31 ± 2 kJ/mol

reactant: CC(=O)/C=[CH:1]/CO.[F-:2]
product: C/C([O-])=C\[CH:1](CO)[F:2]
bonds: formed C1-F2
reaction energy: -5 ± 2 kJ/mol
barrier: 33 ± 2 kJ/mol